Retro-[4+2] cycloaddition: 12 computed examples (gas phase, electronic energies; products apart; closed-shell steps only)

reaction energy, barrier in kcal/mol
CC1=COC=NO1>>C#CC.O=CN=O  +52 ± 2  78 ± 2
CC1C=C=CCS1>>C#CC=C.CC=S  +21 ± 1  37 ± 1
BrC1=NCC2=NP1NC2>>C=C1CNP=N1.N#CBr  -9 ± 1  21 ± 1
COC1=C=CCOC1SC>>C=CC#COC.CSC=O  +1 ± 1  34 ± 1
BrC1CN=NCO1>>C=NN=C.O=CBr  +14 ± 1  53 ± 1
NC1=C(S)OOCC1>>C=C(N)C(=O)S.C=O  -45 ± 1  2 ± 1
N=C1C(=S)C2=CC1CCO2>>C=C.N=c1ccc(=O)c1=S  -36 ± 1  17 ± 1
C[C@H]1NC2=C(CS1)[C@@H]2N>>C=C1C(=N)C1N.CC=S  +32 ± 1  41 ± 1
CCC(O)C1=CCOCS1>>C=CC(=S)C(O)CC.C=O  +25 ± 1  36 ± 1
CC1=C=NN=CN1>>C#N.CC(=N)C#N  -48 ± 1  9 ± 1
CC1(N)COC(CO)=CN1>>C=C(C)N.N=CC(=O)CO  +18 ± 1  55 ± 1
CC1=COC=NO1>>C#N.CC(=O)C=O  -30 ± 1  26 ± 1